[R]CN=C=S with 1,3-butadiene ([4+2] cycloaddition): computed barriers for 6 substituents R (electronic energies, gas phase; relative to separate molecules; lowest routes found; machine-learned potential, ±3 kJ/mol)

R = methylsulfonyl: C=CC=C.CS(=O)(=O)CN=C=S → CS(=O)(=O)CN1CC=CCC1=S

R,barrier relative to R = H / kJ/mol,reaction energy / kJ/mol
methylsulfonyl,-10,-145
mercapto,-7,-144
vinyl,0,-129
H,0,-127
methoxymethyl,2,-124
aminomethyl,3,-126
(R = H: 140 kJ/mol)